Loss of hydrogen sulfide, calculated (gas phase, no zero-point energy; products apart; closed-shell steps only)

(reaction energy, barrier; kJ/mol)
CN[C@@H](C)[C@H](S)NC>>CN/C=C(\C)NC.S  74 ± 2  324 ± 2
C[SiH2][C@@](C)(Cl)[C@@H](O)S>>C[SiH2]C(C)(Cl)C=O.S  48 ± 2  195 ± 2
C[C@@H]1O[C@@](S)(NO)[C@H]1C>>C[C@@H]1O/C(=N/O)[C@H]1C.S  32 ± 3  177 ± 3
CCOC(S)C#CS>>CCOC=C=C=S.S  11 ± 2  169 ± 2
CCCC(CS)OC>>C=C(CCC)OC.S  54 ± 2  323 ± 9
CSC/C(=C\S)N(C)S>>C=N/C(=C/S)CSC.S  28 ± 3  217 ± 9